Easiest reactions found, calculated (gas phase, electronic energies)

# C=C=C=C(OP)/C(O)=C/N

| product | barrier (kcal/mol) | reaction energy (kcal/mol) | kind |
|---|---|---|---|
| C=C(C#C/C(O)=C/N)[PH2]=O | 24.2 ± 0.7 | -22.6 ± 0.7 | [2,3] sigmatropic shift |
| CC#C/C(OP)=C(\[O-])C=[NH2+] | 40.7 ± 0.8 | +5.3 ± 0.7 | [1,6] hydrogen shift |
| C=C=C=C(O[PH-])C(=[OH+])CN | 48.0 ± 2.1 | +29.7 ± 2.1 | [1,5] hydrogen shift |